Computed reactions, easiest found (gas phase, electronic energies; reactants and products apart; closed-shell steps only; machine-learned potential)

Start: CC[C@H]1CN2CN[C@@H]2C(=O)N1
- C=NCC(CC)NC(=O)C=N: Ea = 49.4 ± 0.8 kcal/mol, reaction energy -4.6 ± 0.8 kcal/mol
- C=N.CCC1CN=CC(=O)N1: Ea = 58.3 ± 2.1 kcal/mol, reaction energy 4.0 ± 0.8 kcal/mol  (retro-[2+2] cycloaddition)

---

Start: C[C@]1(F)CCSC[C@]1(O)Cl
- CC1(F)CCSCC1=O.Cl: Ea = 35.4 ± 0.7 kcal/mol, reaction energy 9.6 ± 0.7 kcal/mol  (loss of hydrogen chloride)
- CC1(F)CCSC=C1O.Cl: Ea = 46.7 ± 0.7 kcal/mol, reaction energy 18.4 ± 0.7 kcal/mol  (loss of hydrogen chloride)
- CC1=CCSCC1(O)Cl.F: Ea = 65.6 ± 0.7 kcal/mol, reaction energy 16.9 ± 0.7 kcal/mol  (loss of hydrogen fluoride)
- CC1(F)CCSC=C1Cl.O: Ea = 80.4 ± 0.7 kcal/mol, reaction energy 15.2 ± 0.7 kcal/mol  (loss of water)
- C=C[C@](C)(F)[C@@](O)(Cl)CS: Ea = 84.3 ± 0.7 kcal/mol, reaction energy 24.4 ± 0.7 kcal/mol
- C[C@]1(F)CCS[C@@]1(Cl)CO: Ea = 84.6 ± 0.8 kcal/mol, reaction energy 5.8 ± 0.7 kcal/mol
- CSCCC(C)(F)C(=O)Cl: Ea = 91.6 ± 0.7 kcal/mol, reaction energy 9.2 ± 0.7 kcal/mol
- CC(F)CCSCC(=O)Cl: Ea = 100.5 ± 0.7 kcal/mol, reaction energy 8.3 ± 0.7 kcal/mol

---

Start: C/C=C\OC=N
- C#N.CCC=O: Ea = 40.3 ± 0.4 kcal/mol, reaction energy 2.0 ± 0.4 kcal/mol  (loss of hydrogen cyanide)
- C=CC=O.C=N: Ea = 72.8 ± 0.4 kcal/mol, reaction energy 21.3 ± 0.4 kcal/mol

---

Start: CC(C)C1=C=CC=CC1
- C[C@H]1C[C@@]12C=CC=CC2: Ea = 29.9 ± 2.1 kcal/mol, reaction energy -34.3 ± 0.4 kcal/mol
- CC(C)C1=C2C=CC2C1: Ea = 55.6 ± 0.4 kcal/mol, reaction energy 26.8 ± 0.4 kcal/mol  (ring closure (ring of 4))

---

Start: CCCC1=C(O)C1N
- CCC/C([C]O)=C/N: Ea = 25.1 ± 0.6 kcal/mol, reaction energy 0.0 ± 0.6 kcal/mol  (ring opening)
- CCCC1=CC1=O.N: Ea = 34.6 ± 0.6 kcal/mol, reaction energy -2.6 ± 0.6 kcal/mol  (loss of ammonia)
- CCCC(=C=O)CN: Ea = 59.6 ± 0.6 kcal/mol, reaction energy -34.4 ± 0.6 kcal/mol
- CCC[C@H]1C(=O)[C@H]1N: Ea = 70.0 ± 0.6 kcal/mol, reaction energy -14.9 ± 0.6 kcal/mol

---

Start: C1=C2CN=C2C1.OC/C(O)=N/S
- OC/C(O)=[N+](/[S-])[C@H]1CC2=NC[C@@H]21: Ea = 19.8 ± 2.2 kcal/mol, reaction energy -46.6 ± 0.8 kcal/mol  (addition)

---

Start: CC(C)(Cl)N=N.CC(O)=C1CC1
- CC(C)(Cl)NNC(C)(O)C1=CC1: Ea = 50.6 ± 0.9 kcal/mol, reaction energy -3.9 ± 0.8 kcal/mol  (addition)

---

Start: C/C=C1\NN1C.N=CCC1=CN1
- CC[C@]1([C@@H]2N=C2CC=N)NN1C: Ea = 11.6 ± 0.9 kcal/mol, reaction energy -70.6 ± 0.8 kcal/mol  (addition)
- C[C@H]1[C@](C=N)(CC=N)[C@@]12NN2C: Ea = 14.1 ± 0.9 kcal/mol, reaction energy -74.4 ± 0.8 kcal/mol
- C[C@H](C1=NN1C)[C@]1(CC=N)CN1: Ea = 15.7 ± 0.9 kcal/mol, reaction energy -65.2 ± 0.8 kcal/mol  (addition)

---

Start: O[C@H]1C[C@@H](Cl)[C@@H]1F
- O[C@H]1C[C@H]1[C@@H](F)Cl: Ea = 67.4 ± 0.5 kcal/mol, reaction energy 6.2 ± 0.5 kcal/mol
- O=CCC(Cl)CF: Ea = 67.6 ± 2.1 kcal/mol, reaction energy -9.9 ± 0.5 kcal/mol
- Cl.OC1CC=C1F: Ea = 67.8 ± 0.5 kcal/mol, reaction energy 24.0 ± 0.5 kcal/mol  (loss of hydrogen chloride)
- O[C@@H]1[C@@H](F)[C@@H]1CCl: Ea = 72.4 ± 2.1 kcal/mol, reaction energy 10.2 ± 0.5 kcal/mol
- F.OC1C=C(Cl)C1: Ea = 72.8 ± 0.5 kcal/mol, reaction energy 17.6 ± 0.5 kcal/mol  (loss of hydrogen fluoride)
- F.OC1=CC(Cl)C1: Ea = 72.8 ± 0.5 kcal/mol, reaction energy 12.3 ± 0.5 kcal/mol  (loss of hydrogen fluoride)
- F[C@@H]1C=C[C@H]1Cl.O: Ea = 76.1 ± 0.5 kcal/mol, reaction energy 18.9 ± 0.5 kcal/mol  (loss of water)
- C[C@@H](Cl)[C@H](F)C=O: Ea = 80.7 ± 0.5 kcal/mol, reaction energy -9.7 ± 0.5 kcal/mol
- C=C(O)C(F)CCl: Ea = 88.1 ± 2.1 kcal/mol, reaction energy -3.8 ± 0.5 kcal/mol

---

Start: N=NC1C=CC1.O=C(Br)C(O)F
- N=NC1=C[C@H](O[C@H](Br)[C@@H](O)F)C1: Ea = 45.0 ± 0.8 kcal/mol, reaction energy -2.7 ± 0.8 kcal/mol  (addition)
- N=N[C@H]1CC[C@H]1O[C@H](F)C(=O)Br: Ea = 58.0 ± 0.8 kcal/mol, reaction energy -18.8 ± 0.8 kcal/mol  (addition)

---

Start: C=CCP.O=C=C(Br)CO
- O=C(CCCP)/C(Br)=C/O: Ea = 33.6 ± 0.7 kcal/mol, reaction energy -43.6 ± 0.7 kcal/mol  (addition)
- O=CC(Br)(CO)C/C=C\P: Ea = 43.4 ± 0.7 kcal/mol, reaction energy -32.7 ± 0.7 kcal/mol  (addition)
- C=CCPC(=O)C(Br)CO: Ea = 44.8 ± 0.7 kcal/mol, reaction energy -34.7 ± 0.7 kcal/mol  (addition)

---

Start: C=CONF.OC(P)CBr
- C[C@H](ONF)P[C@H](O)CBr: Ea = 48.4 ± 0.7 kcal/mol, reaction energy -27.4 ± 0.7 kcal/mol  (addition)
- FNOCCOC(P)CBr: Ea = 58.6 ± 0.7 kcal/mol, reaction energy -12.8 ± 0.7 kcal/mol  (addition)
- OC(CBr)PCCONF: Ea = 74.2 ± 1.0 kcal/mol, reaction energy -26.8 ± 0.7 kcal/mol  (addition)